Computed reactant, transition state and product (gas phase, electronic energies; ±2 kJ/mol)

CC(=C=N)C1CO1 → C/C(C#N)=C/CO

Start (Å)
C 0.709 1.493 -1.066
C 0.132 0.502 -0.092
C -0.122 0.825 1.156
N -0.246 1.066 2.354
C -0.203 -0.863 -0.581
C -0.186 -2.051 0.273
O -1.424 -1.459 -0.130
H 1.653 1.126 -1.473
H 0.899 2.450 -0.589
H 0.027 1.654 -1.901
H -1.156 1.436 2.620
H -0.020 -0.999 -1.642
H 0.057 -1.926 1.321
H 0.019 -3.024 -0.156

Saddle point (Å), 157 kJ/mol above the start
C 0.885 1.561 -1.182
C 0.590 0.523 -0.140
C 0.242 0.806 1.142
N -0.452 0.674 2.112
C 0.038 -0.745 -0.418
C -0.434 -1.749 0.544
O -1.654 -1.053 0.529
H 1.808 1.338 -1.713
H 0.988 2.543 -0.728
H 0.075 1.607 -1.912
H -1.331 0.189 1.671
H -0.194 -0.948 -1.457
H 0.083 -1.756 1.508
H -0.501 -2.760 0.142

Product (Å), -169 kJ/mol from the start
C 1.049 1.554 -1.060
C 0.517 0.547 -0.083
C 0.791 0.809 1.305
N 1.023 1.056 2.414
C -0.176 -0.546 -0.431
C -0.740 -1.554 0.518
O -2.146 -1.675 0.360
H 2.131 1.640 -0.977
H 0.627 2.538 -0.860
H 0.795 1.260 -2.075
H -2.545 -0.843 0.622
H -0.377 -0.714 -1.483
H -0.473 -1.305 1.547
H -0.335 -2.539 0.295

Changing bonds at start, saddle and product (Å; atoms numbered as listed): N4–H11 1.02, 1.10, 4.42; C5–O7 1.43, 1.96, 2.40; O7–H11 4.00, 1.72, 0.96


CNCCC1=C(CN)C1 → C=C1CC1CN.C=NC

Start (Å)
C -2.754 -0.926 0.263
N -1.337 -1.205 0.456
C -0.606 -1.344 -0.795
C -0.372 -0.037 -1.555
C 0.476 0.895 -0.780
C 1.267 1.140 0.221
C 2.020 0.716 1.427
N 2.014 -0.710 1.727
C 1.005 2.304 -0.704
H -3.210 -1.764 -0.262
H -2.965 -0.014 -0.306
H -3.239 -0.838 1.234
H -0.926 -0.442 0.982
H -1.155 -2.047 -1.424
H 0.364 -1.797 -0.579
H -1.322 0.449 -1.789
H 0.107 -0.242 -2.516
H 3.055 1.042 1.317
H 1.632 1.254 2.295
H 1.071 -1.042 1.882
H 2.370 -1.229 0.934
H 1.782 2.616 -1.398
H 0.349 3.108 -0.382

Saddle point (Å), 204 kJ/mol above the start
C -2.472 0.194 0.473
N -1.391 -0.792 0.578
C -1.229 -1.524 -0.522
C 0.272 -0.621 -1.856
C 0.598 0.396 -0.996
C 0.765 0.685 0.332
C 1.840 0.586 1.377
N 2.531 -0.697 1.423
C 0.277 1.794 -0.588
H -3.430 -0.309 0.594
H -2.469 0.711 -0.492
H -2.365 0.932 1.265
H -0.355 -0.119 0.714
H -1.994 -1.518 -1.289
H -0.622 -2.414 -0.433
H -0.186 -0.383 -2.806
H 0.841 -1.540 -1.825
H 2.579 1.368 1.187
H 1.423 0.786 2.363
H 1.878 -1.434 1.657
H 2.895 -0.915 0.504
H 0.983 2.552 -0.917
H -0.743 2.149 -0.497

Product (Å), 22 kJ/mol from the start
C -3.286 0.299 0.499
N -2.367 -0.821 0.503
C -2.085 -1.333 -0.621
C 1.212 -0.527 -2.015
C 0.890 0.182 -0.947
C 0.873 0.308 0.509
C 2.174 0.546 1.240
N 2.989 -0.643 1.465
C 0.320 1.418 -0.399
H -4.159 0.041 1.098
H -3.611 0.585 -0.507
H -2.807 1.152 0.979
H 0.128 -0.273 1.042
H -2.500 -0.965 -1.564
H -1.397 -2.170 -0.665
H 1.030 -0.150 -3.013
H 1.666 -1.503 -1.922
H 2.772 1.259 0.670
H 1.970 1.005 2.208
H 2.476 -1.315 2.020
H 3.184 -1.091 0.579
H 0.903 2.327 -0.472
H -0.752 1.552 -0.439

Changing bonds at start, saddle and product (Å; atoms numbered as listed): N2–H13 1.01, 1.24, 2.61; C3–C4 1.53, 2.20, 3.67; C6–H13 2.81, 1.43, 1.09